Calculated reactions, lowest barriers found (gas phase, electronic energies; relative to separate molecules; products apart, ions in contact; closed-shell steps only; machine-learned potential)

product, reaction energy, barrier (kJ/mol)

CCC(C)(SC)C(=O)NO
CCC(C)(SC)/C(O)=N\O	43 ± 3	196 ± 3  ([1,3] hydrogen shift)
C/C=C(/C)SC.O[C]NO	255 ± 3	320 ± 3
CCC(C)SC.O=C=NO	129 ± 3	342 ± 3


CC(/C=N/O)(CN)CF
C/C(=C\NO)CF.C=N	147 ± 3	217 ± 3
CC(C#N)(CN)CF.O	-133 ± 3	252 ± 3  (loss of water)


N#C[C@H]1O[C@@H]1F.O=C1CN=C1Br
O=C1CN[C@]1(Br)N=C=C1O[C@@H]1F	89 ± 4	167 ± 4  (addition)
N=C([C@H]1O[C@@H]1F)[C@]1(Br)N=CC1=O	-40 ± 4	183 ± 4  (addition)
O[C@]1(N=C=C2O[C@@H]2F)CN=C1Br	116 ± 4	191 ± 4  (addition)
N=C(OC1=CN=C1Br)[C@H]1O[C@@H]1F	132 ± 4	252 ± 4  (addition)


C#CC#C[C@H]1CCC[C@]1(N)S
C#CC#C[C@H]1CCC[C@]1([NH3+])[S-]	79 ± 3	133 ± 3  ([1,3] hydrogen shift)
C#CC#CCCCCC(N)=S	-11 ± 3	252 ± 3


NSN/C=C1\CCCSS1
N=CC1=[S+]SCCC1.N[S-]	152 ± 9	179 ± 9  (dissociation)


CC(=O)[C@H]1N[C@@](F)(Br)[C@@H]1C
Br.CC(=O)C1NC(F)=C1C	118 ± 3	133 ± 3  (loss of hydrogen bromide)
CC(=O)[C@H]1N=C(Br)[C@@H]1C.F	63 ± 3	213 ± 3  (loss of hydrogen fluoride)
C/C(O)=C1\N[C@@](F)(Br)[C@@H]1C	62 ± 3	294 ± 3  ([1,3] hydrogen shift)
C=C(O)[C@H]1N[C@@](F)(Br)[C@@H]1C	47 ± 3	296 ± 3  ([1,3] hydrogen shift)
C/C=C(\F)Br.CC(=O)C=N	108 ± 3	321 ± 9  (retro-[2+2] cycloaddition)


CSC(C)(C)/N=N\S
C=C(C)SC.N#N.S	-171 ± 2	62 ± 3
CC(C)=NN=S.CS	88 ± 2	143 ± 2  (loss of methanethiol)
C=S.CC(C)=NNS	104 ± 2	212 ± 2


CC1(OCC(=O)O)CO1
CC(C=O)OCC(=O)O	-62 ± 2	216 ± 2
C=C(CO)OCC(=O)O	-30 ± 2	239 ± 2
CC1(CO)OCC(=O)O1	-97 ± 2	269 ± 2
C=C1CO1.O=C(O)CO	117 ± 2	304 ± 2
COC1(C)CO1.O=C=O	-28 ± 2	330 ± 2  (loss of carbon dioxide)


CCC(C)N=S.N=C1CC=CN1
CC/C(C)=N/SC1CCC(=N)N1	-187 ± 9	75 ± 9  (addition)


CS[C]C1=CC1.O=c1cc(S)oo1
CS/C(=C/C(=O)S)C1=CC1.O=C=O	-545 ± 4	59 ± 9
CSC(=O)C1=CC1.O=C=CC(=O)S	-413 ± 4	77 ± 9


NPC1(F)CCC1=O
N/P=C(\F)CCC=O	-4 ± 2	206 ± 2
C=C.NPC(F)=C=O	164 ± 2	226 ± 3  (retro-[2+2] cycloaddition)
C=C(F)PN.C=C=O	107 ± 2	239 ± 2  (retro-[2+2] cycloaddition)
CCC(=O)/C(F)=P/N	-35 ± 2	240 ± 9
F.N/P=C1\CCC1=O	14 ± 2	251 ± 2  (loss of hydrogen fluoride)
F.NPC1=CCC1=O	55 ± 2	267 ± 2  (loss of hydrogen fluoride)
CCC1(F)PNC1=O	-58 ± 2	315 ± 2


S=C1NCCO/C1=C/Br
SC1=NCCO/C1=C/Br	32 ± 3	138 ± 3  ([1,3] hydrogen shift)
BrC1SC2=C1OCCN2	64 ± 3	172 ± 9  (ring closure (ring of 4))
C=CNC(=S)C(=O)CBr	-50 ± 3	257 ± 3
C=CO/C(=C/Br)C(=N)S	93 ± 3	302 ± 3
S=C1NCCOC=C1Br	-8 ± 3	393 ± 3